Easiest reactions found, calculated (gas phase, no zero-point energy; products apart; closed-shell steps only; from a machine-learned potential)

# CNC(=C(F)F)C(C)CNO
* CN[C@]1(C(F)F)ONC[C@H]1C, ΔE = -20.8 ± 0.8 kcal/mol, barrier 41.3 ± 0.8 kcal/mol
* CNC(=C(F)F)C(C)C=N.O, ΔE = -25.2 ± 0.8 kcal/mol, barrier 61.5 ± 0.8 kcal/mol  (loss of water)
* CC(CNO)C(=N)C(C)(F)F, ΔE = -25.6 ± 0.8 kcal/mol, barrier 71.5 ± 2.1 kcal/mol  ([1,3] shift of a group)